Easiest reactions found, calculated (gas phase, no zero-point energy; reactants and products apart; closed-shell steps only)

Reactions of C1=[NH+][SiH-]CO1.N=NC1=CC1
→ C1OC(NN=C2CC2)=[NH+][SiH-]1: activation energy 49.9 ± 0.8 kcal/mol, reaction energy -55.3 ± 0.7 kcal/mol

Reactions of NC[C@H](O)[C@@H](O)C=O
→ NCC=O.O/C=C\O: activation energy 39.7 ± 0.6 kcal/mol, reaction energy 25.6 ± 0.6 kcal/mol
→ NC[C@H](O)[C@H]1O[C@H]1O: activation energy 52.6 ± 0.6 kcal/mol, reaction energy 19.1 ± 0.6 kcal/mol
→ NC[C@@H]1O[C@H](O)[C@@H]1O: activation energy 52.7 ± 0.6 kcal/mol, reaction energy 12.2 ± 0.6 kcal/mol
→ N/C=C/O.O/C=C/O: activation energy 64.1 ± 0.6 kcal/mol, reaction energy 39.6 ± 0.6 kcal/mol
→ NCC(O)C=O.[C-]#[O+].[H][H]: activation energy 73.0 ± 0.6 kcal/mol, reaction energy 27.8 ± 0.6 kcal/mol
→ NCC(O)/C(O)=C\O: activation energy 75.4 ± 0.6 kcal/mol, reaction energy 7.6 ± 0.6 kcal/mol
→ NC/C(O)=C\C=O.O: activation energy 81.4 ± 0.6 kcal/mol, reaction energy 2.6 ± 0.6 kcal/mol

Reactions of C#C/N=C(\C#CC)SC
→ CSC1=C=C(C)C=C=N1: activation energy 23.7 ± 0.6 kcal/mol, reaction energy 1.0 ± 2.1 kcal/mol

Reactions of CP(C)(=O)CCCl
→ CP(C)(O)=CCCl: activation energy 53.7 ± 0.5 kcal/mol, reaction energy 32.8 ± 0.5 kcal/mol
→ C=CP(C)(C)=O.Cl: activation energy 57.5 ± 0.5 kcal/mol, reaction energy 19.1 ± 0.5 kcal/mol
→ C=P(C)(O)CCCl: activation energy 58.7 ± 0.5 kcal/mol, reaction energy 36.7 ± 0.5 kcal/mol
→ CP1(C)(O)CC1Cl: activation energy 62.3 ± 0.5 kcal/mol, reaction energy 57.5 ± 0.5 kcal/mol
→ C=C.CP(C)(=O)Cl: activation energy 72.1 ± 0.5 kcal/mol, reaction energy 7.9 ± 0.5 kcal/mol
→ CC(Cl)P(C)(C)=O: activation energy 76.2 ± 0.5 kcal/mol, reaction energy -1.0 ± 0.5 kcal/mol

Reactions of C=C1N=CN(C)CC1C
→ C=C=N/C=N/C.C=CC: activation energy 72.5 ± 0.6 kcal/mol, reaction energy 53.5 ± 0.6 kcal/mol
→ C=C(C)C(=C)/N=C\NC: activation energy 89.4 ± 2.1 kcal/mol, reaction energy 15.0 ± 0.6 kcal/mol
→ C=C1[N-]C[N+](=C)CC1C: activation energy 89.6 ± 2.1 kcal/mol, reaction energy 65.0 ± 2.1 kcal/mol

Reactions of C[C@]1(Cl)C[C@H](Cl)NSC1=O
→ CC1(Cl)CC=NSC1=O.Cl: activation energy 28.0 ± 0.7 kcal/mol, reaction energy 8.2 ± 0.7 kcal/mol
→ CC1(Cl)C=CNSC1=O.Cl: activation energy 30.1 ± 0.7 kcal/mol, reaction energy 16.6 ± 0.7 kcal/mol
→ C=C1CC(Cl)NSC1=O.Cl: activation energy 59.6 ± 0.7 kcal/mol, reaction energy 16.5 ± 0.7 kcal/mol
→ CC1=CC(Cl)NSC1=O.Cl: activation energy 62.8 ± 0.7 kcal/mol, reaction energy 12.8 ± 0.7 kcal/mol
→ CC(Cl)(CC(=N)Cl)C(O)=S: activation energy 65.5 ± 0.7 kcal/mol, reaction energy 3.2 ± 0.7 kcal/mol